Loss of formaldehyde, calculated (electronic energies, gas phase; products apart; closed-shell steps only; from a machine-learned potential, ±0.6 kcal/mol)

barrier, reaction energy in kcal/mol
- C=NCC(=C)C(O)CCO → C=NCC(=C)C(C)O.C=O: 96.5, 19.8
- CO[C@@H](C)[C@@H]1COCO1 → C=O.COC(C)C(C)=O: 82.2, 7.8
- CSCONCO → C=O.CSCON: 52.9, 21.1
- C=C1COC(OCO)=N1 → C=C1COC(O)=N1.C=O: 51.2, 18.4
- CC(CCO)OS(C)(=O)=O → C=O.CC(C)OS(C)(=O)=O: 97.0, 19.9
- C=C(O)/C(C)=C(/P)CCO → C=C(O)/C(C)=C(\C)P.C=O: 92.3, 18.7
- CP(F)CN(C=O)CO → C=O.CP(F)CNC=O: 57.1, 16.9
- COC(=O)SC → C=O.CS[C]O: 97.5, 74.1
- CN(CO)C(C)(O)C#N → C=O.CNC(C)(O)C#N: 46.1, 19.8
- CC(CO)OS(C)(=O)=O → C=O.CCOS(C)(=O)=O: 100.3, 23.2